Isomers, calculated energies in kcal/mol (gas phase, no zero-point energy; best shapes found; ±0.8 kcal/mol)

isomer,energy
OB(O)C1=C(CF)OCC=C1,0.0
C=C/C=C(/B(O)O)C(=O)CF,1.7
CC1C=C(B(O)O)/C(=C/F)O1,3.6
OB(O)[C@]12C=CC[C@@]1(CF)O2,11.1
C=C/C=C1/B(O)OC1(O)CF,22.2